Lowest calculated barriers found (electronic energies, gas phase; products apart; machine-learned potential)

From C=C(C)SC(=C)CNC
→ C=C1[CH-][NH+](C)C(C)(C)S1: ΔE 31.1 ± 0.6 kcal/mol, Ea = 48.1 ± 0.6 kcal/mol
→ C=C=C.CNCC(C)=S: ΔE 32.9 ± 0.7 kcal/mol, Ea = 60.9 ± 0.7 kcal/mol
→ C=C(C)S.C=C=CNC: ΔE 34.1 ± 0.6 kcal/mol, Ea = 90.1 ± 2.1 kcal/mol